Addition, calculated barrier and reaction energy (gas phase, electronic energies; relative to separate molecules; closed-shell steps only; machine-learned potential, ±4 kJ/mol)

barrier, reaction energy in kJ/mol
C=CN(C)C.C[Si](C)(Cl)CCF>>C[C@@H](C[Si@](C)(Cl)CCF)N(C)C  254  -66
C=C1CSC1.C=CPC(=O)Cl>>CC1(C/C=P/C(=O)Cl)CSC1  102  -122
C[Si](C)(Cl)CC(N)=O.NN>>C[Si](C)(Cl)CC(N)(O)NN  182  +4
C#N.CC(C)C[Si](C)(C)Cl>>CC(C)C[Si](C)(Cl)CC=N  384  -35
Br.C[Si](C)(Cl)Cc1ccccc1>>C[Si](C)(Cl)CC1=CC(Br)CC=C1  162  +52
C1=CCC=C1.CC#CC[Si](C)(C)Cl>>C=C=C(C[Si](C)(C)Cl)C1C=CCC1  149  -64
C=[N+](C)[O-].C[Si](C)(C)Cl>>CN(O)CC[Si](C)(C)Cl  176  -74
C=CC(=C)C.C[Si](C)(Cl)CCCl>>C=CC(C)(C)C(CCl)[Si](C)(C)Cl  354  -58
N=CC=C=CO.O=C(Cl)/N=N\Br>>N=CC=C=COC(O)(Cl)/N=N\Br  168  -13
C#CC(S)Cl.O=CC(F)Cl>>O[C@@H](C=C=C(S)Cl)[C@@H](F)Cl  113  -103
C#CCC[Si](C)(C)Cl.c1ccncc1>>C[Si](C)(Cl)CC=C=CC1CC=CC=N1  200  +22
CCC12CN1P2.CNC1=C[C]S1>>CC[C@@]12CN1P2[C@H]1C=C(NC)S1  9  -303
C=CO.CC(=O)OC[Si](C)(C)Cl>>C=C(OC[Si](C)(C)Cl)OC(C)O  202  +33
BO.C[Si](C)(Cl)Cc1ccc(Cl)cc1>>C[Si](C)(Cl)C[C@]1(BO)C=C[C@H](Cl)C=C1  201  +20
C=P.CN(C)C[Si](C)(C)Cl>>CN(C)C[Si](C)(Cl)CCP  279  -90